[4+2] cycloaddition, calculated barrier and reaction energy (gas phase, no zero-point energy; relative to separate molecules; from a machine-learned potential)

(barrier, reaction energy; kcal/mol)
- C#N.C=CC(=O)CCC(=O)O → O=C(O)CCC1=CCN=CO1: 29.0 ± 0.8, -13.8 ± 0.8
- C=CC(=O)CC=O.C=P → O=CCC1=CCCPO1: 13.2 ± 0.6, -45.2 ± 0.6
- C#C/C=C/C(C)=O.Nc1ccccc1 → CC(=O)[C@H]1C=C=C[C@@H]2C=CC=C(N)[C@@H]21: 40.7 ± 1.0, 16.4 ± 1.0
- CC(=O)/C=C/C(C)=O.c1c[nH]cn1 → CC(=O)[C@H]1[C@H](C(C)=O)[C@@H]2N=C[C@H]1N2: 15.6 ± 0.9, -5.1 ± 0.9
- C=CC(=O)CCl.c1ccoc1 → ClCC1=CC[C@H]2C=CO[C@H]2O1: 26.7 ± 0.8, -14.4 ± 0.8
- C=CC(C)=O.C=CC=C → C=CC1CC=C(C)OC1: 28.0 ± 0.4, -23.9 ± 0.4